Calculated barriers (gas phase, electronic energies; closed-shell steps only)

CC(C)[CH:2](C=[CH2:1])OC[CH:3]=[CH2:4]>>CC(C)[C:2]1=C[CH2:1][CH2:4][CH2:3]CO1
broken C2–H5; formed C1–C4, C3–H5
activation energy 46.1 ± 0.4 kcal/mol

C=CC[O:3][CH:2](C(C)C)[CH:1]=C>>C=CC[OH:3].C=[C:1]=[CH:2]C(C)C
broken C1–H4, C2–O3; formed O3–H4
activation energy 78.7 ± 0.4 kcal/mol

C=CCOC(C(C)[CH3:3])[CH:2]=[CH2:1]>>C=CCO[C@@H]1[C@@H](C)[CH2:3][CH2:1][CH2:2]1
broken C3–H4; formed C1–C3, C2–H4
activation energy 105.3 ± 0.4 kcal/mol

C[Si](C)(C)/C=C/[CH2:4][O:3][CH2:2]C=[CH2:1]>>C([CH3:1])=[CH2:2].C[Si](C)(C)/C=C/[CH:4]=[O:3]
broken C2–O3, C4–H5; formed C1–H5
activation energy 44.7 ± 0.8 kcal/mol

C[Si](C)(C)/[CH:4]=[CH:3]/CO[CH2:2]C=[CH2:1]>>C[Si](C)(C)[CH:4]1[CH2:1]C=[CH:2]OC[CH2:3]1
broken C2–H5; formed C1–C4, C3–H5
activation energy 46.0 ± 0.8 kcal/mol

C=[CH:1][CH2:2][O:3]C/C=C/[Si](C)(C)C>>C=[C:1]=[CH2:2].C[Si](C)(C)/C=C/C[OH:3]
broken C1–H4, C2–O3; formed O3–H4
activation energy 81.6 ± 0.8 kcal/mol

Clc1ccc(/[CH:4]=[CH:3]/CO[CH2:2]C=[CH2:1])cc1>>Clc1ccc([CH:4]2[CH2:1]C=[CH:2]OC[CH2:3]2)cc1
broken C2–H5; formed C1–C4, C3–H5
activation energy 45.9 ± 1.0 kcal/mol

C=CC(O[CH2:1]C=[CH2:2])[C:3](C)=[O:4]>>C=C[C@@H]1O[CH:1]=C[CH2:2][O:4][C@@H:3]1C
broken C1–H5; formed C2–O4, C3–H5
activation energy 57.8 ± 0.4 kcal/mol

C=CCOC(C(=O)[CH3:3])[CH:2]=[CH2:1]>>C=CCOC1C(=O)[CH2:3][CH2:1][CH2:2]1
broken C3–H4; formed C1–C3, C2–H4
activation energy 77.0 ± 2.0 kcal/mol

C=CC/C=C/CO[C@H](C=C)[C@H:1]1[CH2:2][O:3]1>>C=CC/C=C/COC(C=C)[C:1]([CH3:2])=[O:3]
broken C1–H4, C2–O3; formed C2–H4
activation energy 61.5 ± 2.1 kcal/mol

C=CC/C=C/CO[C@H:1](C=C)[C@H:2]1C[O:3]1>>C=CC/C=C/CO/[C:1](C=C)=[CH:2]/C[OH:3]
broken C1–H4, C2–O3; formed O3–H4
activation energy 62.6 ± 0.5 kcal/mol

CC(=O)/C=C\[CH2:4][O:3][CH:2](C=[CH2:1])NC(C)=O>>CC(=O)/C=C\[CH:4]=[O:3].CC(=O)N/[CH:2]=C/[CH3:1]
broken C2–O3, C4–H5; formed C1–H5
activation energy 48.2 ± 1.0 kcal/mol

C=C[CH:1]([O:2]C/C=C\C(C)=O)[NH:3]C(C)=O>>C=C/[CH:1]=[N:3]/C(C)=O.CC(=O)/C=C\C[OH:2]
broken C1–O2, N3–H4; formed O2–H4
activation energy 60.7 ± 1.0 kcal/mol

C=CC(NC(C)=O)[O:1][CH2:2]/[CH:3]=C\C(C)=O>>C=CC(NC(C)=O)[OH:1].CC(=O)C=[C:3]=[CH2:2]
broken O1–C2, C3–H4; formed O1–H4
activation energy 76.5 ± 1.0 kcal/mol

C=CC(OC/C=C\C(C)=O)[NH:1][C:2](=O)[CH3:3]>>C=CC(OC/C=C\C(C)=O)[N:1]=[C:2]=O.[CH4:3]
broken N1–H4, C2–C3; formed C3–H4
activation energy 94.4 ± 1.0 kcal/mol

NC/C=C/[CH2:4][O:3][CH:2](C=[CH2:1])CO>>NC/C=C/[CH:4]=[O:3].OC/[CH:2]=C/[CH3:1]
broken C2–O3, C4–H5; formed C1–H5
activation energy 44.4 ± 0.8 kcal/mol

C=CC(CO)OC/C=[CH:1]/C[NH2:2]>>C=CC(CO)OC/C=[C-:1]/C[NH3+:2]
broken C1–H3; formed N2–H3
activation energy 76.0 ± 0.8 kcal/mol

C=C[CH:1]([O:2]C/C=C/CN)[CH2:3]O>>C=C/[CH:1]=[CH:3]/O.NC/C=C/C[OH:2]
broken C1–O2, C3–H4; formed O2–H4
activation energy 76.8 ± 0.8 kcal/mol

NC/C=C/COC(C[OH:3])[CH:2]=[CH2:1]>>NC/C=C/COC1C[O:3][CH2:1][CH2:2]1
broken O3–H4; formed C1–O3, C2–H4
activation energy 78.1 ± 0.8 kcal/mol

C=C[CH:1](OC/C=C/CN)[CH2:2][OH:3]>>C=C[C:1](OC/C=C/CN)=[CH2:2].[OH2:3]
broken C1–H4, C2–O3; formed O3–H4
activation energy 78.2 ± 0.8 kcal/mol

NC/C=[CH:3]/COC(CO)[CH:2]=[CH2:1]>>NC/C=[C:3]1/COC(CO)[CH2:2][CH2:1]1
broken C3–H4; formed C1–C3, C2–H4
activation energy 107.8 ± 0.8 kcal/mol

COC(=O)[CH:2](C=[CH2:1])[O:3][CH2:4]/C=C/SC>>COC(=O)/[CH:2]=C/[CH3:1].CS/C=C/[CH:4]=[O:3]
broken C2–O3, C4–H5; formed C1–H5
activation energy 40.8 ± 0.9 kcal/mol

C=CC(C(=O)OC)[O:1][CH2:2]/[CH:3]=C/SC>>C=CC(C(=O)OC)[OH:1].CSC=[C:3]=[CH2:2]
broken O1–C2, C3–H4; formed O1–H4
activation energy 86.1 ± 0.9 kcal/mol

[SiH3]/C=C/[CH2:4][O:3][CH2:2]C=[CH2:1]>>C([CH3:1])=[CH2:2].[SiH3]/C=C/[CH:4]=[O:3]
broken C2–O3, C4–H5; formed C1–H5
activation energy 44.2 ± 0.6 kcal/mol

[SiH3]/[CH:4]=[CH:3]/CO[CH2:2]C=[CH2:1]>>[SiH3][CH:4]1[CH2:1]C=[CH:2]OC[CH2:3]1
broken C2–H5; formed C1–C4, C3–H5
activation energy 46.7 ± 0.6 kcal/mol

[SiH3][CH:2](C=[CH2:1])[O:3][CH2:4]/C=C\Cl>>Cl/C=C\[CH:4]=[O:3].[SiH3]/[CH:2]=C/[CH3:1]
broken C2–O3, C4–H5; formed C1–H5
activation energy 42.3 ± 0.6 kcal/mol

C=C[CH:1]([SiH3])[O:2][CH2:3]/C=[CH:4]\Cl>>C=C[C:1]([SiH3])=[O:2].Cl[CH2:4]C=[CH2:3]
broken C1–H5, O2–C3; formed C4–H5
activation energy 43.5 ± 0.6 kcal/mol

C=CC(OC/[CH:1]=[CH:2]\Cl)[SiH3:3]>>C=C[C@@H]1OC[C@H:1]([CH2:2]Cl)[SiH2:3]1
broken Si3–H4; formed C1–Si3, C2–H4
activation energy 61.5 ± 0.6 kcal/mol

C=[CH:1][CH:2]([SiH3])[O:3]C/C=C\Cl>>C=[C:1]=[CH:2][SiH3].Cl/C=C\C[OH:3]
broken C1–H4, C2–O3; formed O3–H4
activation energy 78.2 ± 0.6 kcal/mol

C=C[CH:1](S(C)(=O)=O)[O:2][CH2:3]/C=[CH:4]\C=O>>C=C[C:1](S(C)(=O)=O)=[O:2].O=C[CH2:4]C=[CH2:3]
broken C1–H5, O2–C3; formed C4–H5
activation energy 44.4 ± 0.9 kcal/mol

CS(=O)(=O)[CH:2](C=[CH2:1])OC/[CH:3]=[CH:4]\C=O>>CS(=O)(=O)[C:2]1=C[CH2:1][CH:4](C=O)[CH2:3]CO1
broken C2–H5; formed C1–C4, C3–H5
activation energy 44.6 ± 0.9 kcal/mol

CS(=O)(=O)[CH:2](C=[CH2:1])[O:3][CH2:4]/C=C\C=O>>CS(=O)(=O)/[CH:2]=C/[CH3:1].O=C/C=C\[CH:4]=[O:3]
broken C2–O3, C4–H5; formed C1–H5
activation energy 47.9 ± 0.9 kcal/mol

C=CC(OC/C=C\C=O)S(=O)([CH3:1])=[O:2]>>C=CC(OC/C=C\C=O)S(=O)(=[CH2:1])[OH:2]
broken C1–H3; formed O2–H3
activation energy 66.3 ± 0.9 kcal/mol

C=C[CH:1](OC/C=C\C=O)S(C)(=O)=[O:2]>>C=C[C:1](OC/C=C\C=O)=S(C)(=O)[OH:2]
broken C1–H3; formed O2–H3
activation energy 70.5 ± 0.9 kcal/mol

C=CC(OC/[CH:1]=[CH:2]\C=O)S(=O)([CH3:3])=[O:4]>>C=CC1OC[CH2:1][CH:2](C=O)[O:4]S1(=O)=[CH2:3]
broken C3–H5; formed C1–H5, C2–O4
activation energy 76.8 ± 1.0 kcal/mol

C=CCO[CH2:1]/C=C\C=[O:2]>>C=CCO/[CH:1]=C/C=C\[OH:2]
broken C1–H3; formed O2–H3
activation energy 31.0 ± 0.4 kcal/mol

O=C/C=C\[CH2:4][O:3][CH2:2]C=[CH2:1]>>C([CH3:1])=[CH2:2].O=C/C=C\[CH:4]=[O:3]
broken C2–O3, C4–H5; formed C1–H5
activation energy 44.2 ± 0.4 kcal/mol

C=C[CH2:1][O:2][CH2:3]/C=[CH:4]\C=O>>C=C[CH:1]=[O:2].O=C[CH2:4]C=[CH2:3]
broken C1–H5, O2–C3; formed C4–H5
activation energy 46.0 ± 0.4 kcal/mol

C=CC[O:1][CH2:2]/C=C\[CH:3]=O>>C=CC[OH:1].O=[C:3]=CC=[CH2:2]
broken O1–C2, C3–H4; formed O1–H4
activation energy 81.9 ± 2.0 kcal/mol